Isomers, calculated energies in kcal/mol (gas phase, no zero-point energy; best shapes found; ±0.8 kcal/mol)

CN[Si@H](N)[C@H](O)C(N)=C=C=S < CN(N)[SiH2]C(O)C(N)=C=C=S < CN(N)[Si@H]1SC#C[C@@H](N)[C@@H]1O < CN(N)[Si@H]1SC#C[C@H](N)[C@H]1O
0.0, 51.6, 58.3, 58.4